Computed barriers for different R in [R]NC(=S)Nc1ccc(C(F)(F)F)cc1 ([1,3] hydrogen shift) (gas phase, no zero-point energy; closed-shell steps only; lowest routes found; from a machine-learned potential, ±0.05 eV)

R = methoxymethyl: COCNC(=S)Nc1ccc(C(F)(F)F)cc1 → COC/N=C(\[S-])[NH2+]c1ccc(C(F)(F)F)cc1

R,barrier relative to R = H / eV,reaction energy / eV
difluoromethyl,-0.13,1.19
cyclopropyl,-0.11,1.28
methoxy,-0.08,1.23
H,0.00,1.36
methoxymethyl,0.03,1.34
(R = H: 2.16 eV)